Computed reactions, easiest found (gas phase, electronic energies; products apart, ions in contact; closed-shell steps only; machine-learned potential)

CCCC1=C(C(=O)F)C1

| product | barrier (kJ/mol) | reaction energy (kJ/mol) | kind |
|---|---|---|---|
| CC/C=C1\C\C1=C(\O)F | 204 ± 3 | 78 ± 3 | [1,5] hydrogen shift |
| C=C.C=C1CC1C(=O)F | 226 ± 3 | 60 ± 3 | loss of ethylene |
| C=C(/C=C/CC)C(=O)F | 259 ± 3 | -134 ± 3 |  |
| CCCC1=CC1=C=O.F | 295 ± 3 | 191 ± 3 | loss of hydrogen fluoride |
| CCCC1=CC/1=C(\O)F | 312 ± 3 | 139 ± 3 | [1,5] hydrogen shift |

---

CC[C@@](N)(O)C[C@H](Br)C(N)N

| product | barrier (kJ/mol) | reaction energy (kJ/mol) | kind |
|---|---|---|---|
| CCC(=O)CC(Br)C(N)N.N | 159 ± 3 | 24 ± 3 | loss of ammonia |
| CCC(=N)CC(Br)C(N)N.O | 228 ± 3 | 49 ± 3 | loss of water |
| CC[C@@](N)(O)C[C@H](Br)C=N.N | 238 ± 3 | 65 ± 3 | loss of ammonia |
| CC(Br)C(N)N.CCC(N)=O | 303 ± 3 | -17 ± 3 |  |
| CC.NC(=O)CC(Br)C(N)N | 357 ± 3 | -20 ± 3 | loss of ethane |

---

COCO/C(CF)=[S+]\C

| product | barrier (kJ/mol) | reaction energy (kJ/mol) | kind |
|---|---|---|---|
| C=[O+]COC(CF)SC | 158 ± 3 | 88 ± 3 | [1,5] hydrogen shift |
| C=O.CO/C(CF)=[S+]\C | 269 ± 3 | 59 ± 3 | loss of formaldehyde |
| C=O.C[S+](C)C(=O)CF | 273 ± 3 | 18 ± 3 | loss of formaldehyde |

---

C=C(C)[C@@](Cl)(CNC)[C@@H](C)N

| product | barrier (kJ/mol) | reaction energy (kJ/mol) | kind |
|---|---|---|---|
| C=C(C)/C(CNC)=C(/C)N.Cl | 227 ± 3 | 48 ± 3 | loss of hydrogen chloride |
| C=C(C)C(Cl)CNC.C=CN | 366 ± 3 | 88 ± 3 |  |
| CNC[C@]1(Cl)[C@H](C)CC[C@H]1N | 435 ± 3 | -74 ± 3 |  |

---

C[C@@]1(C#N)C[C@H]1Cl

| product | barrier (kJ/mol) | reaction energy (kJ/mol) | kind |
|---|---|---|---|
| C/C(C#N)=C\CCl | 223 ± 9 | -33 ± 2 |  |
| C=C(Cl)C(C)C#N | 275 ± 2 | -30 ± 2 |  |
| C=C(C#N)C(C)Cl | 290 ± 9 | -34 ± 2 |  |
| CC1(C#N)C=C1.Cl | 345 ± 2 | 171 ± 2 | loss of hydrogen chloride |
| C[C@@]12C[C@]1(Cl)C2=N | 405 ± 2 | 160 ± 2 |  |
| CC1=C(C#N)C1.Cl | 428 ± 2 | 158 ± 2 | loss of hydrogen chloride |

---

C[C@@H]1CSC[C@@H]1F

| product | barrier (kJ/mol) | reaction energy (kJ/mol) | kind |
|---|---|---|---|
| CC1C=CSC1.F | 249 ± 2 | 54 ± 2 | loss of hydrogen fluoride |
| CC1(F)CCSC1 | 332 ± 2 | -14 ± 2 |  |
| C[C@@H]1CS[C@H](F)C1 | 341 ± 2 | 1 ± 2 |  |